Easiest reactions found, calculated (gas phase, electronic energies; products apart; closed-shell steps only; ±0.8 kcal/mol)

reaction, barrier, reaction energy (kcal/mol)
CONC(O)S>>CONC=O.S,33.5,2.2
CONC(O)S>>CO/N=C\O.S,38.5,1.2
CONC(O)S>>CONC=S.O,41.7,4.0
CONC(O)S>>COC(O)NS,50.1,-30.2
CONC(O)S>>CO/N=C\S.O,53.6,-0.2
CONC(O)S>>CO.N=C(O)S,63.6,-31.5
C[C@H](N)O[C@@](C)(CS)CON>>CC(O)(CS)CON.CC=N,50.6,11.4
C[C@H](N)O[C@@](C)(CS)CON>>C=COC(C)(CS)CON.N,79.8,20.5
C[C@H](N)O[C@@](C)(CS)CON>>C=S.C[C@H](N)O[C@H](C)CON,80.5,26.8
C=C(OCC)C(O)(O)C(=O)Cl>>C=C(OCC)C(=O)O.Cl.[C-]#[O+],25.2,-0.1
C=C(OCC)C(O)(O)C(=O)Cl>>C=C(OCC)C(=O)C(=O)Cl.O,42.9,10.9
C=C(OCC)C(O)(O)C(=O)Cl>>C=C(OCC)[C@]1(O)O[C@]1(O)Cl,55.1,22.7
C=C(OCC)C(O)(O)C(=O)Cl>>C=C(OCC)[C@]1(O)O[C@@]1(O)Cl,57.2,24.8